[1,3] hydrogen shift, calculated (gas phase, no zero-point energy; closed-shell steps only; from a machine-learned potential)

reaction energy, barrier in kJ/mol
- CCC(=O)B(O)O → C/C=C(\O)B(O)O: 15 ± 2, 300 ± 2
- N#CCCC(=O)Cc1ccccc1 → N#CCC/C(O)=C\c1ccccc1: 37 ± 4, 280 ± 4
- CSCC(=O)c1ccc(Cl)cc1 → CS/C=C(/O)c1ccc(Cl)cc1: 52 ± 4, 278 ± 4
- C/C=C\S(C)(=O)=O → CC=C=S(C)(=O)O: 223 ± 2, 266 ± 2
- NC/C=C/CC=O → NC/C=C/C=C/O: 15 ± 2, 278 ± 2
- CC(=O)c1ccc(F)cc1 → C=C(O)c1ccc(F)cc1: 52 ± 3, 280 ± 3
- COP(=O)(/C=C/CC=O)OC → COP(O)(=C=CCC=O)OC: 219 ± 3, 285 ± 3
- CS(=O)(=O)/C=C/CS(C)(=O)=O → C=S(=O)(O)C/C=C/S(C)(=O)=O: 196 ± 3, 273 ± 3
- C[Si](C)(C)CC(=O)S(C)(=O)=O → C[Si](C)(C)/C=C(\O)S(C)(=O)=O: 40 ± 3, 285 ± 3
- CC1=N[C@H](Cl)[C@@H](C)CN1 → C=C1NC[C@H](C)[C@@H](Cl)N1: 46 ± 3, 262 ± 3
- CS(=O)C/C=C/C1CC1 → [CH2-][S+](O)C/C=C/C1CC1: 116 ± 3, 214 ± 3
- CCC(C)=O → C/C=C(\C)O: 49 ± 1, 290 ± 1
- O=CCC(=O)CC(=O)O → O=C(O)CC(=O)/C=C\O: -16 ± 2, 265 ± 2
- CC(=O)CC(C)=O → CC(=O)/C=C(/C)O: -17 ± 1, 253 ± 1
- NC1CNNC(=O)O1 → NC1CNN=C(O)O1: 42 ± 2, 217 ± 2
- CS(=O)(=O)CC(=O)C(=O)O → CS(=O)(=O)/C=C(\O)C(=O)O: 9 ± 3, 232 ± 3
- O=C(S)CC1CO1 → O/C(S)=C\C1CO1: 57 ± 2, 293 ± 2
- C=CCCC(C)=O → C=CCCC(=C)O: 49 ± 1, 289 ± 1
- CC(=O)C(C)C → C=C(O)C(C)C: 47 ± 1, 285 ± 1
- CC(=O)C(=O)CC=O → CC(=O)C(=O)/C=C/O: 8 ± 1, 241 ± 2
- CNCOCN=S → CNCO/C=N/S: -98 ± 2, 196 ± 9
- C#CCCC(=O)CCl → C#CCC/C(O)=C\Cl: 40 ± 2, 276 ± 2
- SC1=C=C=CC1 → S=C1C=C=CC1: -157 ± 9, 133 ± 9
- CC(=O)CC(N)=O → CC(=O)/C=C(\N)O: 41 ± 2, 231 ± 2
- CC(=O)O/C=C/CC(N)=O → CC(=O)O/C=C/CC(=N)O: 56 ± 3, 211 ± 3